Substituent effects on [R]CC(N)(O)S (loss of ammonia), computed (gas phase, no zero-point energy; products apart; lowest routes found; ±0.6 kcal/mol)

R = 2-oxopropyl: CC(=O)CCC(N)(O)S → CC(=O)CCC(=O)S.N

barrier relative to R = H, reaction energy (kcal/mol)
- 2-oxopropyl  -1.7  0.8
- allyl  -0.2  1.0
- ethyl  -0.2  0.9
- 2-furyl  0.0  2.5
- H  0.0  1.4
- methoxycarbonyl  2.4  6.2
- acetamido  7.7  5.1
(R = H: 38.9 kcal/mol)